Calculated barriers (electronic energies, gas phase; relative to separate molecules; closed-shell steps only; machine-learned potential)

{
  "reactant": "CS[C@]1(N=O)[C@H]2C[C@]21N",
  "reactions_kcal_mol": [
    {
      "product": "CS/C(=N/O)C1C=C1N",
      "barrier": 20.1,
      "error": 0.7
    },
    {
      "product": "CS/C(=N\\O)C1CC1=N",
      "barrier": 30.5,
      "error": 0.6
    },
    {
      "product": "CS/C(=N/O)C1(N)C=C1",
      "barrier": 36.4,
      "error": 0.7
    }
  ]
}

---

{
  "reactant": "CC1(C)CC=C1CO",
  "reactions_kcal_mol": [
    {
      "product": "C=CC(CO)=C(C)C",
      "barrier": 37.5,
      "error": 0.3,
      "type": "ring opening"
    },
    {
      "product": "C=C1C=CC1(C)C.O",
      "barrier": 86.2,
      "error": 0.3,
      "type": "loss of water"
    },
    {
      "product": "C=O.CC1(C)C=CC1",
      "barrier": 92.5,
      "error": 0.3,
      "type": "loss of formaldehyde"
    }
  ]
}

---

{
  "reactant": "CCB(N)O.CONCCN",
  "reactions_kcal_mol": [
    {
      "product": "CC.CON(CCN)B(N)O",
      "barrier": 51.7,
      "error": 0.8
    }
  ]
}

---

{
  "reactant": "C=C(N)/C(=C/Br)CC#CC",
  "reactions_kcal_mol": [
    {
      "product": "C=C=C1CC1(CBr)C(=C)N",
      "barrier": 56.3,
      "error": 0.7
    },
    {
      "product": "CC#CCC1(CBr)CC1=N",
      "barrier": 69.8,
      "error": 2.1
    },
    {
      "product": "C=C1NC(C)=CC/C1=C\\Br",
      "barrier": 85.1,
      "error": 0.8
    }
  ]
}

---

{
  "reactant": "F[C@H]1CCO[C@H](F)C1",
  "reactions_kcal_mol": [
    {
      "product": "F.FC1C=COCC1",
      "barrier": 51.3,
      "error": 0.6,
      "type": "loss of hydrogen fluoride"
    },
    {
      "product": "F.FC1CC=CCO1",
      "barrier": 62.3,
      "error": 0.6,
      "type": "loss of hydrogen fluoride"
    },
    {
      "product": "F.FC1C=CCCO1",
      "barrier": 63.0,
      "error": 0.6,
      "type": "loss of hydrogen fluoride"
    },
    {
      "product": "O=CCC(F)CCF",
      "barrier": 76.8,
      "error": 0.6
    },
    {
      "product": "C=C[C@H](F)C[C@H](O)F",
      "barrier": 79.5,
      "error": 0.6
    },
    {
      "product": "OCCC(F)/C=C/F",
      "barrier": 80.8,
      "error": 0.6
    },
    {
      "product": "F[C@H]1CCCO[C@@H]1F",
      "barrier": 88.3,
      "error": 0.6
    }
  ]
}

---

{
  "reactant": "C=CC1=CC=NO1.CC1=C(N)C1=S",
  "reactions_kcal_mol": [
    {
      "product": "C[C@H](c1ccno1)[C@]1(C)C(=N)C1=S",
      "barrier": 44.8,
      "error": 0.9,
      "type": "addition"
    },
    {
      "product": "CC1=C(NCCC2=CC=NO2)C1=S",
      "barrier": 58.9,
      "error": 0.9,
      "type": "addition"
    },
    {
      "product": "C=CC1=CCN(C2(C)C(=N)C2=S)O1",
      "barrier": 62.4,
      "error": 0.9,
      "type": "addition"
    }
  ]
}